Computed reactions, easiest found (gas phase, electronic energies; relative to separate molecules; products apart, ions in contact; closed-shell steps only; from a machine-learned potential)

# COC[O+](C)O

| product | barrier (kcal/mol) | reaction energy (kcal/mol) |
|---|---|---|
| C=[O+]O.COC | 28.2 ± 0.2 | +9.0 ± 0.2 |
| CO/C=[O+]/C.O | 40.5 ± 2.0 | -87.4 ± 0.2 |
| C=O.C[O+](C)O | 53.3 ± 0.3 | +7.4 ± 0.2 |
| C=O.CO[OH+]C | 57.8 ± 0.3 | +12.5 ± 0.2 |

# C#CC/C=C/CC1CCC1

| product | barrier (kcal/mol) | reaction energy (kcal/mol) |
|---|---|---|
| C#CCCC=C.C1=CCC1 | 63.1 ± 0.4 | +29.8 ± 0.4 |
| C#CC/C=C/CC=C.C=C | 68.8 ± 2.0 | +22.9 ± 0.4 |
| C#CCC1CCC1.C=C=C | 70.0 ± 0.4 | +35.2 ± 0.4 |
| C1=CC(CC2CCC2)C=C1 | 70.2 ± 0.4 | -32.8 ± 0.4 |
| C#CC/C=C/CC(=C)CC | 79.3 ± 2.0 | -5.0 ± 0.4 |

# C/N=C(\Br)N=C=C=C1CC1

| product | barrier (kcal/mol) | reaction energy (kcal/mol) |
|---|---|---|
| CN=C=NC#CC1(Br)CC1 | 32.3 ± 0.7 | -10.5 ± 0.7 |
| C/N=C(Br)/N=C1/C#CCC1 | 57.0 ± 0.7 | +17.4 ± 0.7 |
| C=NC1(Br)N=C1C=C1CC1 | 64.2 ± 0.7 | -1.5 ± 0.7 |
| C=C1C#CN(/C(Br)=N/C)C1 | 68.1 ± 0.7 | +35.4 ± 0.7 |

# CO.O=CCF

| product | barrier (kcal/mol) | reaction energy (kcal/mol) |
|---|---|---|
| COC(O)CF | 28.6 ± 0.4 | -17.1 ± 0.4 |
| COC(=O)CF.[H][H] | 62.5 ± 0.4 | -5.4 ± 0.4 |
| CF.COC=O | 70.0 ± 0.4 | -15.2 ± 0.4 |
| C.O=C(O)CF | 82.0 ± 2.0 | -31.3 ± 0.4 |